Calculated start, saddle point and product (gas phase, electronic energies; ±0.8 kcal/mol)

C=CC(=C=C(C=C)N=O)CO → C=C/C(N=O)=C1/CC=C1CO (ring closure (ring of 4))

Start (Å)
C 2.706 -0.207 0.514
C 1.876 0.828 0.657
C 0.404 0.732 0.638
C -0.241 -0.272 0.098
C -0.900 -1.287 -0.432
C -1.401 -1.378 -1.806
C -1.402 -0.361 -2.671
N -1.097 -2.389 0.499
O -1.695 -3.334 0.024
C -0.369 1.857 1.289
O 0.020 2.042 2.637
H 3.775 -0.063 0.530
H 2.334 -1.214 0.392
H 2.269 1.824 0.822
H -1.787 -2.348 -2.086
H -1.029 0.616 -2.397
H -1.777 -0.491 -3.675
H -0.131 2.793 0.785
H -1.440 1.677 1.195
H -0.184 1.236 3.118

Saddle point (Å), 30.3 kcal/mol above the start
C 2.151 -0.617 0.960
C 1.798 0.727 0.765
C 0.396 0.764 0.675
C 0.162 -0.532 0.304
C -0.422 -1.444 -0.485
C -1.240 -1.148 -1.663
C -1.353 0.055 -2.234
N -0.150 -2.797 -0.105
O -0.703 -3.640 -0.795
C -0.579 1.870 0.923
O -0.328 2.567 2.129
H 3.062 -1.039 0.546
H 1.710 -1.172 1.773
H 2.481 1.526 0.505
H -1.759 -2.004 -2.072
H -0.822 0.919 -1.859
H -1.974 0.193 -3.107
H -0.488 2.616 0.132
H -1.596 1.471 0.885
H -0.414 1.948 2.857

Product (Å), -8.3 kcal/mol from the start
C 1.860 -0.796 0.994
C 1.638 0.657 1.384
C 0.507 0.794 0.649
C 0.574 -0.595 0.191
C -0.161 -1.451 -0.549
C -1.389 -1.148 -1.287
C -1.564 -0.041 -2.012
N 0.351 -2.784 -0.517
O -0.328 -3.599 -1.125
C -0.448 1.924 0.463
O -0.193 2.982 1.367
H 2.746 -1.002 0.394
H 1.785 -1.529 1.795
H 2.177 1.337 2.026
H -2.165 -1.901 -1.249
H -0.774 0.690 -2.125
H -2.494 0.147 -2.527
H -0.339 2.351 -0.534
H -1.475 1.559 0.543
H -0.377 2.666 2.254

Bond lengths, start to saddle to product (Å; atoms in order): C1–C4 2.98, 2.10, 1.53